Loss of hydrogen chloride, calculated (gas phase, electronic energies; closed-shell steps only; machine-learned potential, ±0.02 eV)

barrier in eV
CS[C@@H](O)/C(C)=C/[C@@H](C)Cl>>C=C(/C=C/C)C(O)SC.Cl  1.84
B[C@@H]1CC=C(O)C[C@H](Cl)[C@H]1F>>B[C@@H]1CC=C(O)C=C[C@H]1F.Cl  2.82
C=C=C=C(C)C(C)CCl>>C=C=C=C(C)C(=C)C.Cl  2.62
N#CC(N)(Cl)CBr>>Cl.N#C/C(N)=C/Br  1.59
C/C=C(\OC)C(C)Cl>>C=C/C(=C/C)OC.Cl  2.18
N#CC(N)CCl>>C=C(N)C#N.Cl  2.80
FC[C@@H](Cl)[C@H]1CN1>>Cl.FC/C=C1\CN1  3.10